Computed reactant, transition state and product (gas phase, electronic energies; ±3 kJ/mol)

C=C(F)[C@](C)(C#CN)[C@H](N)Cl → C=C(F)C(C)(C#CN)C=N.Cl (loss of hydrogen chloride)

21
reactant, positions in Å
C 0.16 -1.93 1.29
C 0.43 -0.63 1.37
F 1.07 -0.17 2.46
C 0.11 0.46 0.37
C -0.47 1.68 1.09
C -0.88 -0.02 -0.61
C -1.71 -0.32 -1.43
N -2.61 -0.63 -2.39
C 1.37 0.84 -0.45
N 1.94 -0.29 -1.08
Cl 2.58 1.76 0.59
H 0.45 -2.60 2.08
H -0.37 -2.30 0.43
H -0.64 2.47 0.37
H 0.21 2.04 1.86
H -1.42 1.41 1.54
H -3.56 -0.67 -2.06
H -2.37 -1.45 -2.93
H 1.07 1.57 -1.20
H 2.22 -0.99 -0.41
H 2.74 -0.03 -1.64

21
transition state, 128 kJ/mol above the reactant
C 0.62 -1.97 0.98
C 0.38 -0.70 1.29
F 0.42 -0.30 2.55
C -0.02 0.38 0.30
C -0.38 1.70 1.02
C -1.14 -0.06 -0.54
C -1.99 -0.38 -1.34
N -2.92 -0.72 -2.26
C 1.04 0.67 -0.73
N 2.09 -0.03 -0.92
Cl 3.05 1.32 1.34
H 0.90 -2.67 1.75
H 0.52 -2.31 -0.04
H -0.67 2.44 0.28
H 0.49 2.04 1.58
H -1.22 1.52 1.68
H -3.78 -0.19 -2.21
H -3.09 -1.71 -2.32
H 0.82 1.47 -1.43
H 2.43 -0.59 -0.13
H 2.78 0.28 -1.59

21
product, 37 kJ/mol relative to the reactant
C 0.12 -1.53 1.53
C 0.32 -0.24 1.30
F 1.03 0.49 2.18
C -0.14 0.60 0.14
C -0.90 1.83 0.66
C -1.00 -0.15 -0.78
C -1.70 -0.70 -1.59
N -2.46 -1.29 -2.54
C 1.05 1.07 -0.68
N 2.22 0.61 -0.52
Cl 3.85 -1.54 1.16
H 0.53 -2.00 2.41
H -0.45 -2.11 0.82
H -1.19 2.47 -0.18
H -0.27 2.40 1.34
H -1.79 1.51 1.18
H -3.45 -1.17 -2.41
H -2.23 -2.26 -2.71
H 0.80 1.82 -1.43
H 3.09 -0.67 0.54
H 2.88 1.04 -1.17

Bond lengths, start to saddle to product (Å; atoms in order): C9–Cl11 1.84, 2.96, 4.24; N10–H20 1.01, 1.02, 1.87; Cl11–H20 2.95, 2.49, 1.31